Calculated reactions, lowest barriers found (gas phase, electronic energies; machine-learned potential, ±2 kJ/mol)

reaction, barrier, reaction energy (kJ/mol)
O=C/C=N\C(=O)CO >> OCC1=N[C@H]2O[C@H]2O1  121  39
O=C/C=N\C(=O)CO >> O=C1CN=C(CO)O1  150  -108
O=C/C=N\C(=O)CO >> O=C=C/N=C(\O)CO  175  27
O=C/C=N\C(=O)CO >> O/C=C1/N=CC(O)O1  231  -5
O=C/C=N\C(=O)CO >> O=CC1NC(=O)CO1  259  -66